Lowest calculated barriers found (electronic energies, gas phase; reactants and products apart; closed-shell steps only; from a machine-learned potential)

reaction, barrier, reaction energy (eV)
O=C/C=C/c1ccc([N+](=O)[O-])cc1.[CH2-][S+](C)C -> C=O.CSC.O=C/C=C/c1ccc(N=O)cc1 | 0.88 ± 0.05 | -1.65 ± 0.05
C=C=C(C)PC.CCPO -> C=CC(C)(PC)P(O)CC | 1.43 ± 0.03 | -1.53 ± 0.03
C=C=C(C)PC.CCPO -> CCPO/C(C)=C(\C)PC | 2.11 ± 0.03 | -1.19 ± 0.03
C=C=C(C)PC.CCPO -> CCPOC/C=C(/C)PC | 2.51 ± 0.03 | -0.94 ± 0.03
CC1CCCCOC1 -> C=C(C)CCCCO | 3.13 ± 0.01 | 0.32 ± 0.01
CC1CCCCOC1 -> C=CCCC(C)CO | 3.15 ± 0.01 | 0.43 ± 0.01
CC1CCCCOC1 -> CC(C)CCCC=O | 3.95 ± 0.09 | -0.15 ± 0.01
CNP(Cl)N=C1CC1 -> C=N.Cl/P=N\C1CC1 | 1.35 ± 0.02 | 1.09 ± 0.02
CNP(Cl)N=C1CC1 -> C=C1C[NH+](C)P(Cl)[N-]1 | 1.55 ± 0.02 | -0.48 ± 0.02
CNP(Cl)N=C1CC1 -> CNP(Cl)CCC#N | 2.82 ± 0.02 | -1.41 ± 0.02
CC1=C(C=O)SC=CC1 -> C=C1CC=CS/C1=C/O | 1.43 ± 0.03 | 0.44 ± 0.03
CC1=C(C=O)SC=CC1 -> C1=CSC2=COCC2C1 | 2.86 ± 0.09 | 0.19 ± 0.03
CC1=C(C=O)SC=CC1 -> CC1=CC[C@@H]2S[C@]12C=O | 2.97 ± 0.03 | 0.11 ± 0.03
CC1=C(C=O)SC=CC1 -> C[C@@]12C[C@@H]1CSC2=C=O | 3.18 ± 0.03 | 0.60 ± 0.03
C=C1NC1(C)NS -> CC1(NS)CC1=N | 1.01 ± 0.02 | 0.00 ± 0.02